Loss of hydrogen bromide: 12 computed examples (gas phase, no zero-point energy; products apart; closed-shell steps only; ±0.6 kcal/mol)

(barrier, reaction energy; kcal/mol)
C[C@@H](Br)[C@@H](N)F>>Br.C=CC(N)F  56  24
C=C(C)[BH2-]/[O+]=C1\CC1(S)Br>>Br.C=C(C)[BH2-]/[O+]=C1\CC1=S  51  26
O=C(F)C1(Br)CCO1>>Br.O=C(F)C1=CCO1  47  24
C=C(CC)C1=C(C(C)(C)Br)N1>>Br.C=C(CC)C1=NC1=C(C)C  18  0
CC/C(C)=C(\CO)C(=O)Br>>Br.C/C=C(\C)C(=C=O)CO  45  27
C[C@@H](Br)[C@@H](N)F>>Br.C/C=C(\N)F  64  24
C/C(=C/CBr)C[SiH3]>>Br.C=C/C(C)=C\[SiH3]  37  19
C#CCC(=O)CC(C)Br>>Br.C#CCC(=O)CC=C  54  24
CC(C)(Cl)N1C(=N)C1(C)Br>>Br.C=C1C(=N)N1C(C)(C)Cl  43  25
O=C1CCC(Br)O1>>Br.O=C1CC=CO1  46  21
CC/C(C)=C(\CO)C(=O)Br>>Br.C=C(CC)C(=C=O)CO  39  28
FC(Cl)(Br)C1=C(S)N1>>Br.F/C(Cl)=C1/NC1=S  22  -4